Easiest reactions found, calculated (gas phase, electronic energies; reactants and products apart; closed-shell steps only)

# CC1BOCO1.C[C@H]1C[C@H]1C

| product | reaction energy (kJ/mol) | barrier (kJ/mol) | kind |
|---|---|---|---|
| CC(C)[C@H](C)B1OCO[C@H]1C | -161 ± 3 | 217 ± 3 |  |

# C/C=C(O)/C=C/CC

| product | reaction energy (kJ/mol) | barrier (kJ/mol) | kind |
|---|---|---|---|
| CCC[C@H]1C(=O)[C@H]1C | 74 ± 1 | 236 ± 1 |  |
| CC/C=C/C(=O)CC | -40 ± 1 | 258 ± 1 | [1,3] hydrogen shift |
| CC/C(O)=C/C1CC1 | 36 ± 1 | 379 ± 1 |  |
| CC=C=C=CCC.O | 160 ± 1 | 381 ± 1 | loss of water |

# CNP(=[NH2+])=C(C)[O-]

| product | reaction energy (kJ/mol) | barrier (kJ/mol) | kind |
|---|---|---|---|
| CNP1NC1(C)O | 87 ± 2 | 267 ± 2 |  |
| C/C(O)=P\N.C=N | 189 ± 2 | 269 ± 2 |  |
| C=C(O)P(N)NC | 44 ± 2 | 299 ± 2 | [1,3] hydrogen shift |